Computed reactions, easiest found (electronic energies, gas phase; reactants and products apart; closed-shell steps only; machine-learned potential)

Nc1ccc(C(=O)C(=O)CF)cc1
* Nc1ccc(C(=O)C(F)C=O)cc1, ΔE = 9 ± 4 kJ/mol, barrier 308 ± 4 kJ/mol
* N=C1C=CC(C(=O)C(=O)CF)=CC1, ΔE = 124 ± 4 kJ/mol, barrier 342 ± 4 kJ/mol  (hydrogen shift)
N#CCC(=C=O)CCC(=O)O
* N#CCC1CCC(=O)OC1=O, ΔE = -92 ± 3 kJ/mol, barrier 201 ± 3 kJ/mol
* N#CCC1=C(O)OC(=O)CC1, ΔE = -25 ± 3 kJ/mol, barrier 205 ± 3 kJ/mol
* C=C(O)OC(=O)C(=C)CC#N, ΔE = 66 ± 3 kJ/mol, barrier 211 ± 3 kJ/mol  ([3,3] sigmatropic shift)
* N#CCC1=CCC(O)OC1=O, ΔE = -34 ± 3 kJ/mol, barrier 264 ± 3 kJ/mol
* O=C=C1C=C=NC(O)(O)CC1, ΔE = 193 ± 3 kJ/mol, barrier 264 ± 3 kJ/mol
* CCC(=C=O)CC#N.O=C=O, ΔE = -18 ± 3 kJ/mol, barrier 326 ± 3 kJ/mol  (loss of carbon dioxide)
* N=C1CC(=C=O)CC=C(O)O1, ΔE = 120 ± 3 kJ/mol, barrier 335 ± 3 kJ/mol
N#CCCC=C=O
* C=C=NC(=O)C=C, ΔE = 83 ± 2 kJ/mol, barrier 215 ± 2 kJ/mol  ([3,3] sigmatropic shift)
* O=C1N=C2CCC12, ΔE = 193 ± 2 kJ/mol, barrier 290 ± 2 kJ/mol
* C=C=C=O.C=C=N, ΔE = 276 ± 2 kJ/mol, barrier 311 ± 2 kJ/mol
* O=C1C=CCC=N1, ΔE = -34 ± 2 kJ/mol, barrier 345 ± 2 kJ/mol
* N=C1CCC1=C=O, ΔE = 82 ± 2 kJ/mol, barrier 364 ± 2 kJ/mol
* N#CCCC#CO, ΔE = 124 ± 2 kJ/mol, barrier 381 ± 2 kJ/mol
O=C=CCC(F)(F)F.Oc1ccccc1
* O=C1C=CC=CC1C(=O)CCC(F)(F)F, ΔE = -45 ± 4 kJ/mol, barrier 127 ± 4 kJ/mol  (addition)